Substitution at carbon: 6 computed examples (electronic energies, gas phase; relative to separate molecules; products in contact; machine-learned potential, ±3 kJ/mol)

(barrier, reaction energy; kJ/mol)
CP(C)C.O=C(O)CC(=O)Cl>>C[P+](C)(C)C(=O)CC(=O)O.[Cl-]  24  -27
CC(=O)Cl.CP(C)C>>CC(=O)[P+](C)(C)C.[Cl-]  24  -27
CN(C)C.NCC(=O)Cl>>C[N+](C)(C)C(=O)CN.[Cl-]  30  15
CCCC(=O)Cl.CP(C)C>>CCCC(=O)[P+](C)(C)C.[Cl-]  25  -25
C=[N+](C)[O-].CCC(=O)Cl>>C=[N+](C)OC(=O)CC.[Cl-]  36  23
CP(C)C.O=C(Cl)CB(O)O>>C[P+](C)(C)C(=O)CB(O)O.[Cl-]  51  -21